Substituent effects on [R]CSSCCF, calculated (gas phase, electronic energies; products apart; closed-shell steps only; lowest routes found; from a machine-learned potential, ±0.5 kcal/mol)

R = silyl: FCCSSC[SiH3] → FCC=S.[SiH3]CS

| R | barrier (kcal/mol) | reaction energy (kcal/mol) |
|---|---|---|
| H | 67.7 | 30.5 |
| cyclopropyl | 69.5 | 30.9 |
| silyl | 69.9 | 31.2 |
| ethynyl | 71.4 | 31.8 |
| dihydroxyboryl | 71.8 | 31.1 |
| fluoro | 72.2 | 30.6 |